Substituent effects on [R]C=CC with hydrogen fluoride (addition), calculated (gas phase, no zero-point energy; relative to separate molecules; lowest routes found)

R = ethynyl: C#C/C=C/C.F → C#CC(F)CC

| R | barrier (kcal/mol) | reaction energy (kcal/mol) |
|---|---|---|
| methoxy | 34.5 ± 0.4 | -19.7 ± 0.4 |
| trimethylsilyl | 46.9 ± 0.6 | -7.6 ± 0.6 |
| 2-thienyl | 47.9 ± 0.6 | -9.6 ± 0.6 |
| H | 50.2 ± 0.3 | -12.9 ± 0.3 |
| 4-cyanophenyl | 50.5 ± 0.8 | -10.5 ± 0.8 |
| 4-pyridyl | 50.9 ± 0.7 | -10.7 ± 0.7 |
| ethynyl | 53.5 ± 0.4 | -8.2 ± 0.4 |